Easiest reactions found, calculated (gas phase, electronic energies; products apart; ±3 kJ/mol)

{
 "reactant": "COCO[C@]1(C)O[C@]1(O)SC",
 "reactions_kj_mol": [
  {
   "product": "COCOC(C)(O)C(=O)SC",
   "barrier": 113,
   "reaction_energy": -116
  },
  {
   "product": "COCOC(C)(OC)C(O)=S",
   "barrier": 281,
   "reaction_energy": -37
  },
  {
   "product": "C=O.CO[C@]1(C)O[C@]1(O)SC",
   "barrier": 344,
   "reaction_energy": 69,
   "type": "loss of formaldehyde"
  }
 ]
}